Easiest reactions found, calculated (electronic energies, gas phase; reactants and products apart; closed-shell steps only; from a machine-learned potential)

Reactant: CC(=C=S)C[SiH2]CCN
Product: C/C(=C\[S-])C[SiH]1CC[NH2+]1
Reaction energy: +0.8 ± 0.7 kcal/mol
Barrier: 20.0 ± 0.7 kcal/mol

Reactant: CC(=C=S)C[SiH2]CCN
Product: C=C[SiH2]CC(C)=C=S.N
Reaction energy: +15.7 ± 0.6 kcal/mol
Barrier: 64.5 ± 0.6 kcal/mol

* * *

Reactant: CC(=O)N(C)C#CO
Product: CN1[C]C(O)CC1=O
Reaction energy: -9.9 ± 0.6 kcal/mol
Barrier: 49.5 ± 0.6 kcal/mol

Reactant: CC(=O)N(C)C#CO
Product: CC(=O)[N+](C)=C=C[O-]
Reaction energy: +1.9 ± 0.6 kcal/mol
Barrier: 56.2 ± 0.6 kcal/mol

Reactant: CC(=O)N(C)C#CO
Product: C=C(O)N(C)C#CO
Reaction energy: +24.7 ± 0.6 kcal/mol
Barrier: 69.3 ± 0.6 kcal/mol

Reactant: CC(=O)N(C)C#CO
Product: C=C=O.CNC#CO
Reaction energy: +41.5 ± 0.6 kcal/mol
Barrier: 76.4 ± 0.6 kcal/mol

* * *

Reactant: CC(=C=CF)[C@@H](Cl)[C@@H](N)S
Product: CC(=C=CF)[C@@H](Cl)[C@@H]([NH3+])[S-]
Reaction energy: +15.4 ± 0.7 kcal/mol
Barrier: 32.4 ± 0.7 kcal/mol

Reactant: CC(=C=CF)[C@@H](Cl)[C@@H](N)S
Product: CC(=C=CF)C(Cl)C=N.S
Reaction energy: +17.7 ± 0.7 kcal/mol
Barrier: 42.4 ± 0.7 kcal/mol

Reactant: CC(=C=CF)[C@@H](Cl)[C@@H](N)S
Product: CC(=C=CF)CCl.NC=S
Reaction energy: +7.5 ± 0.7 kcal/mol
Barrier: 64.7 ± 0.7 kcal/mol

* * *

Reactant: O=C=C1C[C@@H]2O[C@@H]2C1=C=O
Product: O=C=C1CC(=O)CC1=C=O
Reaction energy: -23.2 ± 0.4 kcal/mol
Barrier: 45.9 ± 2.1 kcal/mol

Reactant: O=C=C1C[C@@H]2O[C@@H]2C1=C=O
Product: O=C=C1C=CC(O)C1=C=O
Reaction energy: -14.2 ± 0.4 kcal/mol
Barrier: 64.0 ± 0.4 kcal/mol

Reactant: O=C=C1C[C@@H]2O[C@@H]2C1=C=O
Product: O=C=C1[C@H]2OC(=O)[C@@]13C[C@@H]23
Reaction energy: +40.1 ± 0.5 kcal/mol
Barrier: 66.9 ± 2.0 kcal/mol

Reactant: O=C=C1C[C@@H]2O[C@@H]2C1=C=O
Product: O=C=C1CCC(=O)C1=C=O
Reaction energy: -31.0 ± 0.4 kcal/mol
Barrier: 67.6 ± 2.1 kcal/mol

* * *

Reactant: N/C(O)=C/SP.O=C=C(F)CP
Product: NC(=O)C(SP)/C(O)=C(/F)CP
Reaction energy: -50.3 ± 0.8 kcal/mol
Barrier: 5.3 ± 0.8 kcal/mol

* * *

Reactant: O=CC#CBr.O=NC(=S)CO
Product: O=C=C=C(Br)ONC(=S)CO
Reaction energy: -50.1 ± 2.1 kcal/mol
Barrier: 21.4 ± 2.2 kcal/mol

Reactant: O=CC#CBr.O=NC(=S)CO
Product: O=N/C(=C\O)SC(O)C#CBr
Reaction energy: -28.2 ± 2.1 kcal/mol
Barrier: 21.5 ± 2.1 kcal/mol

* * *

Reactant: C[C@@]12C[C@@H]1CSS2
Product: CC(=S)CC1CS1
Reaction energy: +9.2 ± 0.5 kcal/mol
Barrier: 59.9 ± 2.1 kcal/mol

Reactant: C[C@@]12C[C@@H]1CSS2
Product: C=C1CSSC1C
Reaction energy: -4.2 ± 0.5 kcal/mol
Barrier: 64.0 ± 0.6 kcal/mol

Reactant: C[C@@]12C[C@@H]1CSS2
Product: C[C@@]1(S)C[C@@H]1C=S
Reaction energy: +18.4 ± 0.5 kcal/mol
Barrier: 64.6 ± 2.1 kcal/mol

Reactant: C[C@@]12C[C@@H]1CSS2
Product: CC1=C(C)SSC1
Reaction energy: -8.4 ± 0.5 kcal/mol
Barrier: 64.9 ± 0.5 kcal/mol

Reactant: C[C@@]12C[C@@H]1CSS2
Product: C=C1SSCC1C
Reaction energy: -5.5 ± 0.5 kcal/mol
Barrier: 74.1 ± 0.5 kcal/mol

Reactant: C[C@@]12C[C@@H]1CSS2
Product: C=C1CC1CSS
Reaction energy: +30.0 ± 0.5 kcal/mol
Barrier: 81.5 ± 2.1 kcal/mol

Reactant: C[C@@]12C[C@@H]1CSS2
Product: CC1=CC1CSS
Reaction energy: +40.0 ± 0.5 kcal/mol
Barrier: 85.8 ± 0.5 kcal/mol

Reactant: C[C@@]12C[C@@H]1CSS2
Product: CC1C=CCSS1
Reaction energy: -6.7 ± 0.5 kcal/mol
Barrier: 90.0 ± 0.5 kcal/mol

* * *

Reactant: CCC#C/C(Cl)=C(\C)F
Product: C=C(F)C(Cl)=C=CCC
Reaction energy: +3.7 ± 0.6 kcal/mol
Barrier: 54.0 ± 0.6 kcal/mol

Reactant: CCC#C/C(Cl)=C(\C)F
Product: CCC(Cl)=C=C=C(C)F
Reaction energy: +9.9 ± 0.6 kcal/mol
Barrier: 68.5 ± 0.7 kcal/mol

Reactant: CCC#C/C(Cl)=C(\C)F
Product: CC=C=C=C=C(C)F.Cl
Reaction energy: +35.2 ± 0.6 kcal/mol
Barrier: 72.6 ± 0.6 kcal/mol

Reactant: CCC#C/C(Cl)=C(\C)F
Product: CC=C=C=C(Cl)C(C)F
Reaction energy: +9.5 ± 0.6 kcal/mol
Barrier: 74.5 ± 0.6 kcal/mol

Reactant: CCC#C/C(Cl)=C(\C)F
Product: CC(F)C(Cl)=C=C1CC1
Reaction energy: +20.0 ± 0.6 kcal/mol
Barrier: 80.5 ± 0.6 kcal/mol

Reactant: CCC#C/C(Cl)=C(\C)F
Product: C=C=C(Cl)C#CCC.F
Reaction energy: +30.3 ± 0.6 kcal/mol
Barrier: 80.6 ± 0.7 kcal/mol